Isomers by computed energy, kJ/mol (gas phase, no zero-point energy; best shapes found; ±2 kJ/mol)

| isomer | energy |
|---|---|
| CC1CC(O)(O)C[SiH2]O1 | 0 |
| CC(=O)CC(O)(O)C[SiH3] | 140 |
| C[C@]1(O)C[C@@](O)(C[SiH3])O1 | 201 |

---

| isomer | energy |
|---|---|
| C=C(C)C(F)Br | 0 |
| C[C@]1(F)C[C@@H]1Br | 35 |
| C[C@]1(Br)C[C@@H]1F | 43 |

---

| isomer | energy |
|---|---|
| CCCC(=S)CCC=O | 0 |
| C=C(CCC)SCC=O | 23 |
| C=C(CCC)SC1CO1 | 121 |

---

| isomer | energy |
|---|---|
| COC(=O)CC(O)(O)CC(C)=O | 0 |
| COC(=O)CC(O)(O)/C=C(/C)O | 27 |
| C=C(O)CC(O)(O)CC(=O)OC | 48 |
| COC(=O)C[C@]1(O)C[C@@](C)(O)O1 | 48 |